Lowest calculated barriers found (gas phase, electronic energies; reactants and products apart)

C[C@@]1(O)[C@@H](SN)NN1S

| product | barrier (kJ/mol) | reaction energy (kJ/mol) | kind |
|---|---|---|---|
| C[C@@]1(O)[C@@H](SN)[NH2+]N1[S-] | 113 ± 3 | 60 ± 3 | [1,3] hydrogen shift |
| CC(=O)C(NNS)SN | 180 ± 3 | -42 ± 3 |  |

CC1=CC(F)S1

| product | barrier (kJ/mol) | reaction energy (kJ/mol) | kind |
|---|---|---|---|
| CC(=S)/C=C/F | 86 ± 2 | -21 ± 2 | ring opening |
| C#CC.FC=S | 289 ± 9 | 141 ± 2 | retro-[2+2] cycloaddition |
| CC1(F)C=CS1 | 305 ± 2 | 4 ± 2 | [1,3] shift of a group |
| C=C1C=CS1.F | 313 ± 2 | 62 ± 2 | loss of hydrogen fluoride |

C/C(=C\Br)NO.C=C1CP2CN12

| product | barrier (kJ/mol) | reaction energy (kJ/mol) | kind |
|---|---|---|---|
| C/C(=N/O)[C@@H](Br)[C@@]1(C)CP2CN21 | 119 ± 4 | -172 ± 4 | addition |

O=C=C1C(C2CC2)=NNC1S

| product | barrier (kJ/mol) | reaction energy (kJ/mol) | kind |
|---|---|---|---|
| O=C=C1C(C2CC2)=N[NH2+]C1[S-] | 121 ± 3 | 79 ± 3 | [1,3] hydrogen shift |
| O=CC1=C(C2CC2)N=[NH+]C1[S-] | 178 ± 9 | 82 ± 3 | [1,4] hydrogen shift |
| [O+]#C[C@@H]1C(C2CC2)=NN[C@H]1[S-] | 193 ± 3 | 164 ± 9 | [1,3] hydrogen shift |
| O=C=C1[C@@H]([S-])[NH+]=N[C@@H]1C1CC1 | 200 ± 3 | 139 ± 3 | [1,4] hydrogen shift |